Isomers, calculated energies in eV (electronic energies, gas phase; best shapes found; ±0.02 eV)

C[SiH]1C/C(=N/C=O)S1 < O=C1C[SiH2]CC(S)=N1 < C[SiH2]CC(=S)N=C=O < C[SiH2]/C=C(\S)N=C=O < C[SiH2]CC1=NC(=O)S1 < C[SiH2]C1S/C1=N/C=O
0.00, 0.38, 0.43, 0.83, 0.87, 1.62

CC(=O)OC(=O)C(C)=O ≈ CC(=O)OC(=O)CC=O < C[C@]12OC[C@H](O1)C(=O)O2 < CC(=O)OC(=O)C1CO1 < CC(=O)OCC1OC1=O < C=C(O)OC(=O)C1CO1 < CC(=O)O/C(O)=C1/CO1
0.00, 0.00, 0.26, 1.06, 1.07, 1.84, 2.28

C=C=C=C=NC(N)=S < C=C=C=C=NC(=N)S < C=C1C#CN=C(S)N1 < C=C=C=C=[NH+]C(=N)[S-]
0.00, 0.50, 0.99, 1.49

C[C@H]1BC[C@H](N)C1 < BC(=C)CC(C)N < BCC(N)CC=C < BC[C@H]1C[C@H](C)N1
0.00, 0.88, 0.91, 1.32

COC1(F)NCCO1 < COC(F)/N=C\CO < COC(F)N1CCO1
0.00, 0.89, 2.77

CBC/C=C1/CC1=O < B1CCC2=C(C2)OC1 < COC1=C(C2BC2)C1
0.00, 0.53, 1.98

CC(=O)C(=O)CC#N < N#CCC(=O)CC=O < N=C1CC(=O)[C@H]2O[C@@H]12 < N#CCC(=O)C1CO1 < N#C/C=C(\O)C1CO1 < N#C/C=C(/[O-])C1C[OH+]1
0.00, 0.11, 1.05, 1.11, 1.22, 2.96

N/C=C(/O)C(O)=S < NCC(=O)C(=O)S < NCC(=O)C(O)=S < NCC1(O)SC1=O
0.00, 0.03, 0.10, 0.62

Br[C@H]1CC[C@@H]2S[C@H]12 < SC1C=C(Br)CC1 < SC1CC=C(Br)C1 < CC/C(Br)=C\C=S < C=C(Br)C/C=C\S
0.00, 0.02, 0.06, 0.51, 0.77

CC(O)(F)/C=C\C(=O)O < C[C@]1(F)C=C[C@H](O)OO1 < C=CC(C)(F)OOC=O < CC(F)(/C=C\C=O)OO
0.00, 3.22, 3.31, 3.69